Easiest reactions found, calculated (gas phase, electronic energies; products apart; closed-shell steps only)

reactant: COCCC1N=N1
product: CO[C@@H]1C[C@H]2NN21
barrier: 55.9 ± 2.1 kcal/mol
reaction energy: 10.2 ± 0.5 kcal/mol

reactant: COCCC1N=N1
product: C1=NN1.C=COC
barrier: 63.3 ± 0.5 kcal/mol
reaction energy: 43.1 ± 0.5 kcal/mol

reactant: COCCC1N=N1
product: COC[C@@H]1[C@@H]2NN12
barrier: 70.9 ± 0.5 kcal/mol
reaction energy: 32.3 ± 0.5 kcal/mol

reactant: COCCC1N=N1
product: COCCC#[N+][NH-]
barrier: 71.8 ± 0.5 kcal/mol
reaction energy: 13.5 ± 0.5 kcal/mol

reactant: CC(O)C(N)(N)CF
product: CC(O)C(=N)CF.N
barrier: 54.7 ± 0.6 kcal/mol
reaction energy: 12.6 ± 0.6 kcal/mol

reactant: CC(O)C(N)(N)CF
product: CC(O)CC(N)(N)F
barrier: 66.5 ± 0.6 kcal/mol
reaction energy: -11.5 ± 0.6 kcal/mol

reactant: CC(O)C(N)(N)CF
product: C[C@@H](O)[C@@](N)([NH3+])[CH-]F
barrier: 68.4 ± 0.6 kcal/mol
reaction energy: 62.9 ± 0.6 kcal/mol

reactant: CC(O)C(N)(N)CF
product: C=CC(N)(N)CF.O
barrier: 74.3 ± 0.6 kcal/mol
reaction energy: 17.8 ± 0.6 kcal/mol

reactant: CC[C@H]1C[Si@H](C)C1
product: C=CCC.C=[SiH]C
barrier: 64.8 ± 0.5 kcal/mol
reaction energy: 49.7 ± 0.5 kcal/mol

reactant: CC[C@H]1C[Si@H](C)C1
product: C[C@@H]1CC[Si@H](C)C1
barrier: 79.2 ± 0.5 kcal/mol
reaction energy: -15.8 ± 0.5 kcal/mol

reactant: CC[C@H]1C[Si@H](C)C1
product: C=[SiH]CC(C)CC
barrier: 81.6 ± 0.5 kcal/mol
reaction energy: 27.9 ± 0.5 kcal/mol

reactant: C/C=C1/OCC1C=N
product: C=C[C@@]12OC[C@@H]1[C@H]2N
barrier: 46.2 ± 0.6 kcal/mol
reaction energy: 19.1 ± 0.6 kcal/mol

reactant: C/C=C1/OCC1C=N
product: C=CC=N.CC=C=O
barrier: 60.6 ± 0.6 kcal/mol
reaction energy: 6.4 ± 0.6 kcal/mol

reactant: C/C=C1/OCC1C=N
product: C[C@@H]1[C@H]2OC[C@@]12C=N
barrier: 72.5 ± 0.6 kcal/mol
reaction energy: 14.7 ± 0.6 kcal/mol

reactant: C/C=C1/OCC1C=N
product: C=O.CC=C=CC=N
barrier: 74.1 ± 0.6 kcal/mol
reaction energy: 22.7 ± 0.6 kcal/mol

reactant: C/C=C1/OCC1C=N
product: CC#CC(C=N)CO
barrier: 84.4 ± 0.7 kcal/mol
reaction energy: 4.7 ± 0.6 kcal/mol

reactant: C/C=C1/OCC1C=N
product: CC=C=C(C=N)CO
barrier: 85.0 ± 0.6 kcal/mol
reaction energy: 5.7 ± 0.6 kcal/mol